Lowest calculated barriers found (gas phase, no zero-point energy; reactants and products apart; ±1.9 kJ/mol)

**CN.OC1CS1**
→ CNC(O)CS: Ea = 141 kJ/mol; ΔE = -97 kJ/mol
→ CNCC(O)S: Ea = 168 kJ/mol; ΔE = -80 kJ/mol

**CN.FCC1CS1**
→ CNC(CF)CS: Ea = 182 kJ/mol; ΔE = -66 kJ/mol
→ CNCC1CS1.F: Ea = 266 kJ/mol; ΔE = -30 kJ/mol